Isomers by computed energy, kJ/mol (gas phase, electronic energies; best shapes found; ±2 kJ/mol)

isomer,energy
CC1C=CN=C1/C=C/O,0
CC1CC=NC1=C=CO,81
CC1CCN=C1C#CO,111
CC1CC=[NH+]C1=C=C[O-],204

isomer,energy
C[C@H](O)[C@H](C)[C@]1(C)CCCS1,0
CCCS[C@@H]1CO[C@@H](C)[C@@H]1C,36
C=C(SCCC)[C@@H](C)[C@H](C)O,60

isomer,energy
C=C=C=C=CCC(=O)Br,0
C=C1C2=C1OC(Br)C=C2,108
C#CC1=C=CCC(Br)O1,128

isomer,energy
OC1=C(Cl)C(O)CC1,0
CC/C(O)=C(/Cl)C=O,16
O=CCC/C(O)=C/Cl,34
O[C@@H]1CC[C@H]2O[C@@]12Cl,61
O[C@@]12CC[C@@H](O1)[C@@H]2Cl,64
CCC(O)C(Cl)=C=O,85

isomer,energy
CC1=C(N)C(=O)C1C,0
C/C=C(\C)C(N)=C=O,49
C/C=C(/C)C(N)=C=O,59
C[C@@H]1[C@@]2(C)C(=N)[C@]12O,163
C[C@@H]1[C@]2(C)C(=N)[C@@]12O,166
CC1=C(C)C([O-])C1=[NH2+],183
CC1=[C-][NH2+]C(=O)C1C,191
CC1=C(N)C(O)=C1C,215

isomer,energy
C#C/C(C=C)=C/N,0
C#C/C(C=N)=C/C,1
C=C=C(C=C)C=N,3